Easiest reactions found, calculated (gas phase, electronic energies; products apart; closed-shell steps only)

COC(=O)C(N)=C=S

| product | barrier (kcal/mol) | reaction energy (kcal/mol) | kind |
|---|---|---|---|
| COC(=O)C(=N)[C]S | 56.8 ± 0.6 | 42.7 ± 0.6 | [1,4] hydrogen shift |
| COC1(O)C(=N)C1=S | 64.1 ± 0.6 | 57.8 ± 0.6 |  |
| COC(=O)C(=N)C=S | 65.0 ± 2.1 | -1.2 ± 0.6 | [1,3] hydrogen shift |
| COC1(O)NC1=C=S | 71.1 ± 0.6 | 50.6 ± 0.6 |  |

* * *

C=C1NCC(S)=CS1

| product | barrier (kcal/mol) | reaction energy (kcal/mol) | kind |
|---|---|---|---|
| C[C@]12NCC(=S)[C@H]1S2 | 51.9 ± 0.6 | -8.1 ± 0.6 |  |
| C=C(S)C1CC(=N)S1 | 55.2 ± 0.6 | -0.6 ± 0.6 | [3,3] sigmatropic shift |
| C=C1NCC(=S)CS1 | 57.1 ± 0.6 | -1.8 ± 0.6 | [1,3] hydrogen shift |
| C=C(S)C=S.C=C=N | 58.9 ± 0.6 | 35.9 ± 0.6 | retro-[4+2] cycloaddition |
| C=CNCC(=S)C=S | 70.5 ± 0.6 | 15.8 ± 0.6 |  |
| C=C=NCC(S)C=S | 72.7 ± 0.6 | 23.0 ± 0.6 |  |

* * *

FC(=S)OC1(Br)CC1

| product | barrier (kcal/mol) | reaction energy (kcal/mol) | kind |
|---|---|---|---|
| C=C(Br)CSC(=O)F | 43.2 ± 0.6 | -29.8 ± 0.6 |  |
| BrC1=CC1.O=C(F)S | 48.2 ± 0.6 | 29.9 ± 0.6 |  |
| O=C(F)SC1(Br)CC1 | 54.6 ± 0.6 | -19.7 ± 0.6 | [1,3] shift of a group |
| C=C(CBr)OC(F)=S | 57.6 ± 2.1 | -6.1 ± 0.6 |  |
| FC(=S)Br.O=C1CC1 | 64.3 ± 0.6 | 30.9 ± 0.6 |  |
| O=C(Br)CCC(F)=S | 65.2 ± 0.6 | -29.4 ± 0.6 |  |
| FC1(Br)CC1.O=C=S | 70.1 ± 0.7 | -16.6 ± 0.6 |  |
| Br.FC(=S)OC1=CC1 | 70.4 ± 0.6 | 46.4 ± 0.6 | loss of hydrogen bromide |

* * *

CCNC(CC(C)C)OC

| product | barrier (kcal/mol) | reaction energy (kcal/mol) | kind |
|---|---|---|---|
| CC/N=C\CC(C)C.CO | 51.8 ± 0.7 | 16.6 ± 0.7 | loss of methanol |
| CC(C)CC=O.CCNC | 71.5 ± 0.7 | 9.2 ± 0.7 |  |
| C.C=NC(CC(C)C)OC | 92.6 ± 2.1 | 17.3 ± 0.7 | loss of methane |
| C.C=C(C)C.CCNC=O | 95.5 ± 0.7 | 5.3 ± 0.7 |  |
| C.CCNC(=O)CC(C)C | 99.2 ± 0.8 | -21.9 ± 0.7 | loss of methane |